Isomers, calculated energies in kcal/mol (electronic energies, gas phase; best shapes found; from a machine-learned potential, ±0.6 kcal/mol)

ClCN1CCCCOC1 < COCN1C[C@@H](C)[C@@H]1Cl < C=CCN(CCl)COC
0, 18, 23

C[Si](C)(O)CSCCN < CC[SiH](O)CSCCN < C[SiH](CO)CSCCN
0, 12, 52